Isomers, calculated energies in kcal/mol (electronic energies, gas phase; best shapes found; ±0.7 kcal/mol)

| isomer | energy |
|---|---|
| CC[C@@H]1C=C(O)[C@@H](CC)S1 | 0.0 |
| CCC1=C[C@@H](O)[C@@H](CC)S1 | 0.3 |
| CC/C=C1/S[C@H](CC)[C@@H]1O | 17.1 |
| CCC#C[C@@H](O)[C@H](S)CC | 33.9 |
| CC/C=C1/O[C@H]1[C@H](S)CC | 41.6 |

---

| isomer | energy |
|---|---|
| C/C=N/CCN=C=CN | 0.0 |
| NC1[C]N2CCN2CC1 | 32.9 |
| CCN1CCN1C#CN | 44.2 |

---

| isomer | energy |
|---|---|
| ClC(Cl)Cc1ccccc1 | 0.0 |
| ClC1(Cl)CC12C=CCC=C2 | 43.4 |
| ClC(Cl)CC1=C=CC=CC1 | 75.5 |

---

| isomer | energy |
|---|---|
| C#C[C@@]1(C)C(=O)NC[C@@H]1[SiH3] | 0.0 |
| C#CC(C)(C(=C)[SiH3])C(N)=O | 9.1 |
| C#CC(C)(C(=C)[SiH3])C(=N)O | 23.4 |